Lowest calculated barriers found (gas phase, no zero-point energy; products apart; ±0.6 kcal/mol)

reaction, barrier, reaction energy (kcal/mol)
C[C@@H](P)[C@@H](CO)C(O)O -> C[C@@H](P)[C@H](C=O)CO.O | 46.0 | 13.8
C[C@@H](P)[C@@H](CO)C(O)O -> C=C(C(O)O)C(C)P.O | 71.2 | 12.5
C[C@@H](P)[C@@H](CO)C(O)O -> CC(P)/C(=C\O)CO.O | 72.5 | 18.9
C[C@@H](P)[C@@H](CO)C(O)O -> CC(P)/C(=C/O)CO.O | 75.5 | 16.0
C=NC(C#CC)C(C)C -> C#N.CC=C=CC(C)C | 44.8 | 3.9
C=NC(C#CC)C(C)C -> C=C=C1C(C(C)C)N1C | 63.4 | 24.2
C=NC(C#CC)C(C)C -> CC1=CC(C(C)C)=NC1 | 69.4 | -41.8
CO/C=C\N1CC1 -> C=CN/C=C\OC | 53.4 | -21.4